Calculated reaction energies (gas phase, electronic energies; products apart; closed-shell steps only; ±0.5 kcal/mol)

reaction, reaction energy (kcal/mol)
C=C=C1COC(C)O1>>C=C1CC1=O.CC=O  +28
C=C=C1COC(C)O1>>C=COCC(=O)C=C  -8
C=C=C1COC(C)O1>>C=C=C(O)COC=C  +15
C=C=C1COC(C)O1>>C=CC(=C)OC(C)=O  -32
C=C=C1COC(C)O1>>C=C=C(CO)OC=C  +17
C=C=C1COC(C)O1>>C=C=C=COC(C)O  +14